Calculated reactions (electronic energies, gas phase; relative to separate molecules; ±0.8 kcal/mol)

reaction, barrier (kcal/mol)
CC(=O)OCc1ccncc1.Cl >> CC(=O)Cl.OCc1ccncc1  29.2
CC(=O)OCc1ccncc1.Cl >> CC(=O)OCC1=CC=NC(Cl)C1  50.8
CC(=O)OCc1ccncc1.Cl >> CC(=O)OCC1=CC=NCC1Cl  56.2
CC(=O)OCc1ccncc1.Cl >> CC(=O)OC[C@H]1C=CN=C[C@@H]1Cl  61.8
CC(=O)OCc1ccncc1.Cl >> C.O=C(Cl)OCc1ccncc1  72.4
O=C(O)c1ccc(N[N+](=O)[O-])o1 >> O=C(O)c1ccc(/N=[N+](\[O-])O)o1  35.8
O=C(O)c1ccc(N[N+](=O)[O-])o1 >> N=[N+]([O-])Oc1ccc(C(=O)O)o1  65.1